[3,3] sigmatropic shift: 12 computed examples (gas phase, electronic energies; closed-shell steps only; machine-learned potential, ±0.6 kcal/mol)

(reaction energy; kcal/mol)
C=C1CN1OC(F)=S>>O=C(F)SCC1=NC1  -55.5
C#CSC1(CCl)CC=N1>>S=C=CC1CC(CCl)=N1  -17.5
C=COC(C)(N=C)SC>>CS/C(C)=N/CCC=O  -22.8
C=CC(N=C)OC=O>>C=C/C=N/COC=O  -6.5
N=C(P)NC(O)/N=C/N>>N=C(P)NC(N)/N=C/O  4.4
C#CC(N)(CC=C)C(=O)SC>>C=CCC=C=C(N)C(=O)SC  -8.6
C=C1N=COC=C=C1F>>C#CC1(F)C(=C)N1C=O  9.6
FC1=COC(=S)SC1>>C=C(F)C1OC(=S)S1  4.8
C#C[C@]1(C)C[C@H](O)C(=O)O1>>CC1=C=COC(=O)C(O)C1  13.5
C=CN(C)C(O)=C=CO>>C/N=C\CC(O)C#CO  14.0
CCC1C=NOC(=S)N1C>>CC/C=C/N1O/C(=N/C)S1  40.4
C=C1CN=C(Cl)C(O)C1>>C=C1CN(/C(Cl)=C\O)C1  33.7